Calculated reactions, lowest barriers found (gas phase, electronic energies; products apart; machine-learned potential, ±0.8 kcal/mol)

reaction, barrier, reaction energy (kcal/mol)
CO[C@](C)(O)NS[C@@](C)(F)Br>>CC(=O)NSC(C)(F)Br.CO,45.1,1.1
CO[C@](C)(O)NS[C@@](C)(F)Br>>C/C(O)=N\SC(C)(F)Br.CO,54.5,10.3
CO[C@](C)(O)NS[C@@](C)(F)Br>>CO/C(C)=N/SC(C)(F)Br.O,55.5,5.7
CO[C@](C)(O)NS[C@@](C)(F)Br>>CO/C(C)=N\SC(C)(F)Br.O,63.3,9.2
C=NC1=CCC[C@H]1[C@H](O)CN>>NC[C@@H](O)[C@@H]1CC[C@@H]2CN=C21,42.6,12.8